Computed reactions and their energies (electronic energies, gas phase; from a machine-learned potential, ±0.03 eV)

reaction, reaction energy (eV)
CC1=C(O)C=NC1(C)Br>>CC1=NC=C(O)C1(C)Br  0.13
CC1=C(O)C=NC1(C)Br>>CC1(C)C(O)=CN=C1Br  0.19
CC1=C(O)C=NC1(C)Br>>Cc1c(O)cn(C)c1Br  0.03
CC1=C(O)C=NC1(C)Br>>C=C1NC(Br)C(O)=C1C  -0.06
CC1=C(O)C=NC1(C)Br>>CC1=C(O)[C]NC1(C)Br  1.25
CC1=C(O)C=NC1(C)Br>>C=C1C(O)=CNC1(C)Br  0.33
CC1=C(O)C=NC1(C)Br>>C=NC(C)(Br)C(C)=C=O  0.83